Lowest calculated barriers found (gas phase, electronic energies; ±2 kJ/mol)

{
  "reactant": "O=CNC1=CCC1",
  "reactions_kj_mol": [
    {
      "product": "C=CC(=C)NC=O",
      "reaction_energy": -31,
      "barrier": 153,
      "type": "ring opening"
    },
    {
      "product": "O/C=N/C1=CCC1",
      "reaction_energy": 43,
      "barrier": 197,
      "type": "[1,3] hydrogen shift"
    },
    {
      "product": "O=CN=C1CCC1",
      "reaction_energy": 17,
      "barrier": 316
    },
    {
      "product": "CCC=C=NC=O",
      "reaction_energy": 43,
      "barrier": 380
    },
    {
      "product": "C1=C2NCOC2C1",
      "reaction_energy": 148,
      "barrier": 408
    }
  ]
}